Isomers by computed energy, kcal/mol (electronic energies, gas phase; best shapes found; ±0.5 kcal/mol)

CC#CNC=P  0.0
CC#C/N=C/P  3.3
CC#CN1CP1  7.7
C=C=C=NCP  10.6

---

C=N[C@@]1(C)O[C@H](C)C[C@H]1CO  0.0
C[C@@H]1C[C@H]2CON(C)[C@@]2(C)O1  23.7
C=C1[C@@H](C[C@@H](C)O)CON1C  42.3

---

CC(=O)O/C=C(\[O-])CC=O  0.0
CC(=O)O/C=C([O-])/C=C/O  11.1
CC(=O)O[C@@H]1C[C@@H]([O-])C1=O  23.1
CC(=O)OC1O[CH-]CC1=O  40.5
CC(=O)O/C=C(\[O-])C[C]O  56.8

---

C=NCN[Si](F)(Br)/C(C)=N/O  0.0
CN1CN[Si@@](F)(Br)[C@]1(C)N=O  12.9
C=C(N=O)[Si](F)(Br)NCNC  20.7